Calculated relative energies of isomers, kcal/mol (gas phase, no zero-point energy; best shapes found; ±0.5 kcal/mol)

O/N=C(/Cl)C1N=C1O  0.0
O/N=C(/Cl)C1(O)C=N1  5.0
O=N[C@@]1(Cl)[C@H]2N[C@]21O  45.2
O=NC1(Cl)[CH-][NH2+]C1=O  46.9

C1=C[C@@H]2C[C@@H]2N1  0.0
C1=C[C@@H]2N[C@@H]2C1  0.7
C1=C[C@H]2C[C@@H]1N2  24.5
C1[C@H]2C[C@H]3[C@@H]1N23  27.3